Calculated reaction path (gas phase, no zero-point energy; machine-learned potential, ±0.02 eV)

C#CC/C=C/COC=C → C#CCC(C=C)CC=O ([3,3] sigmatropic shift)

Reactant (Å):
C 1.09 -0.73 0.72
C -0.08 -0.10 0.84
C -0.19 1.36 1.14
O -0.91 2.06 0.13
C -0.25 2.20 -1.05
C -0.82 2.71 -2.13
C 1.27 -2.20 0.43
C 0.03 -2.95 0.31
C -1.00 -3.57 0.22
H 2.01 -0.17 0.83
H -1.01 -0.65 0.72
H -0.76 1.52 2.05
H 0.80 1.80 1.26
H 0.79 1.87 -1.04
H -0.24 2.82 -3.03
H -1.85 3.02 -2.12
H 1.88 -2.64 1.21
H 1.85 -2.30 -0.50
H -1.90 -4.13 0.14

Transition state (Å), 1.29 eV above it:
C 0.81 -0.36 0.29
C -0.09 -0.04 1.28
C 0.00 1.19 1.92
O -0.59 2.37 0.54
C 0.17 2.16 -0.47
C 0.03 1.06 -1.29
C 0.78 -1.65 -0.49
C -0.57 -2.18 -0.69
C -1.68 -2.61 -0.86
H 1.79 0.12 0.31
H -1.02 -0.59 1.33
H -0.74 1.48 2.65
H 0.97 1.67 2.03
H 1.08 2.76 -0.57
H 0.69 0.94 -2.13
H -0.90 0.51 -1.30
H 1.37 -2.39 0.06
H 1.26 -1.52 -1.45
H -2.67 -2.99 -1.01

Product (Å), at -0.77 eV:
C 0.63 0.02 -0.05
C -0.05 0.03 1.29
C 0.51 0.48 2.41
O -1.09 3.07 -0.63
C -0.12 2.35 -0.62
C -0.12 0.91 -1.04
C 0.77 -1.41 -0.59
C -0.52 -2.07 -0.80
C -1.59 -2.59 -0.97
H 1.64 0.41 0.08
H -1.07 -0.34 1.31
H -0.03 0.48 3.35
H 1.52 0.87 2.42
H 0.86 2.74 -0.29
H 0.38 0.85 -2.02
H -1.15 0.57 -1.18
H 1.36 -2.00 0.11
H 1.32 -1.38 -1.53
H -2.54 -3.06 -1.11

Changing bonds at start, saddle and product (Å; atoms numbered as listed): C3–O4 1.43, 1.91, 4.30; C1–C6 4.86, 2.26, 1.53


C=COC(C=C)Oc1ccccc1 → O=CCC/C=C/Oc1ccccc1 ([3,3] sigmatropic shift)

Reactant (Å):
C -1.98 0.21 -2.61
C -1.46 -0.92 -2.12
O -0.29 -1.09 -1.45
C 0.45 0.07 -1.10
C 1.37 0.47 -2.20
C 1.34 1.68 -2.76
O 1.24 -0.29 -0.01
C 0.63 -0.38 1.22
C 1.48 -0.56 2.30
C 0.97 -0.64 3.58
C -0.41 -0.54 3.80
C -1.25 -0.37 2.71
C -0.75 -0.30 1.41
H -2.94 0.15 -3.10
H -1.49 1.17 -2.57
H -1.96 -1.86 -2.22
H -0.24 0.87 -0.83
H 2.08 -0.28 -2.52
H 0.63 2.43 -2.43
H 2.01 1.95 -3.55
H 2.55 -0.62 2.11
H 1.64 -0.77 4.42
H -0.81 -0.60 4.80
H -2.32 -0.30 2.86
H -1.43 -0.19 0.58

Transition state (Å), 1.40 eV above it:
C -1.71 0.48 -3.28
C -1.40 -0.61 -2.50
O -1.20 -0.55 -1.24
C 0.60 0.38 -0.74
C 1.13 0.46 -2.03
C 0.57 1.33 -2.93
O 1.16 -0.46 0.12
C 0.68 -0.49 1.42
C 1.62 -0.74 2.41
C 1.21 -0.80 3.74
C -0.13 -0.61 4.06
C -1.06 -0.38 3.05
C -0.66 -0.32 1.72
H -1.86 0.36 -4.35
H -2.04 1.40 -2.82
H -1.18 -1.55 -3.01
H -0.01 1.17 -0.33
H 1.79 -0.33 -2.34
H 0.01 2.18 -2.59
H 0.90 1.34 -3.96
H 2.66 -0.87 2.13
H 1.94 -0.99 4.51
H -0.45 -0.66 5.09
H -2.10 -0.25 3.30
H -1.38 -0.18 0.93

Product (Å), at -0.58 eV:
C -1.71 -0.30 -3.28
C -1.48 -1.70 -3.79
O -2.07 -2.68 -3.39
C 0.55 0.31 -0.61
C 0.29 -0.31 -1.75
C -0.39 0.37 -2.90
O 1.27 -0.31 0.39
C 0.96 0.03 1.68
C 1.96 -0.17 2.63
C 1.71 0.13 3.96
C 0.47 0.62 4.35
C -0.53 0.80 3.40
C -0.29 0.50 2.06
H -2.17 0.26 -4.10
H -2.40 -0.34 -2.45
H -0.71 -1.79 -4.58
H 0.28 1.34 -0.41
H 0.58 -1.35 -1.86
H -0.58 1.42 -2.64
H 0.27 0.39 -3.77
H 2.92 -0.55 2.30
H 2.49 -0.02 4.69
H 0.28 0.86 5.39
H -1.50 1.17 3.69
H -1.08 0.62 1.33

Changing bonds at start, saddle and product (Å; atoms numbered as listed): O3–C4 1.42, 2.08, 4.85; C1–C6 3.63, 2.46, 1.53